Loss of hydrogen sulfide: 6 computed examples (gas phase, electronic energies; closed-shell steps only; machine-learned potential, ±2 kJ/mol)

(barrier; kJ/mol)
CON(C)[C@H](C)[C@H](Br)CS | C=C(Br)C(C)N(C)OC.S | 353
C/C=C(/F)CS | C=CC(=C)F.S | 235
C[BH-](C)[SH+]C[Si](C)(C)C | CB(C)C[Si](C)(C)C.S | 269
C/C=C(/S)CCl | CC#CCCl.S | 363
CCOC#CSNCS | C=NSC#COCC.S | 212
CCCCNNS | CCCCN=N.S | 123